Computed barriers and reaction energies (electronic energies, gas phase; relative to separate molecules; products apart, ions in contact; closed-shell steps only; from a machine-learned potential)

COc1ccc(C(C)[O-:1])[cH:2]c1>>COc1ccc(C(C)[OH:1])[c-:2]c1
broken C2-H3; formed O1-H3
Ea = 71 ± 2 kJ/mol   energy change 58 ± 2 kJ/mol

COc1ccc(C([CH3:1])[O-:2])cc1>>COc1ccc(C([CH2-:1])[OH:2])cc1
broken C1-H3; formed O2-H3
Ea = 165 ± 2 kJ/mol   energy change 106 ± 2 kJ/mol

COc1ccc([CH:1](C)[O-:2])cc1>>COc1ccc([C-:1](C)[OH:2])cc1
broken C1-H3; formed O2-H3
Ea = 212 ± 2 kJ/mol   energy change 80 ± 9 kJ/mol

COc1ccc([CH:1](C)[O-:2])[cH:3]c1>>COC1=C[CH:3]([O-:2])/C(=[CH:1]\C)C=C1
broken C1-O2; formed O2-C3
Ea = 279 ± 2 kJ/mol   energy change 118 ± 2 kJ/mol

CO[c:2]1ccc(C(C)[O-:1])cc1>>CO[C:2]12C=C[C-](C=C1)C(C)[O:1]2
formed O1-C2
Ea = 313 ± 2 kJ/mol   energy change 255 ± 2 kJ/mol

CC(=S)P[CH2:3]S.N=NC(N=[CH2:1])=[O:2]>>CC(=S)P[CH:3](S)[CH2:1]/N=C(/N=N)[OH:2]
broken C3-H4; formed C1-C3, O2-H4
Ea = 178 ± 4 kJ/mol   energy change -76 ± 4 kJ/mol

N=NC(N=[CH2:1])=[O:2].S=C(PCS)[CH3:3]>>N=N/C(=N/[CH2:1][CH2:3]C(=S)PCS)[OH:2]
broken C3-H4; formed C1-C3, O2-H4
Ea = 184 ± 4 kJ/mol   energy change -68 ± 4 kJ/mol

C[N:3]([N:2]=C=[CH2:1])[CH:4](C)C>>C([CH3:1])#[N:2].C[N:3]=[C:4](C)C
broken N2-N3, C4-H5; formed C1-H5
Ea = 129 ± 3 kJ/mol   energy change -146 ± 2 kJ/mol

CC(C)[N:3]([N:2]=C=[CH2:1])[CH3:4]>>C([CH3:1])#[N:2].CC(C)[N:3]=[CH2:4]
broken N2-N3, C4-H5; formed C1-H5
Ea = 129 ± 3 kJ/mol   energy change -133 ± 2 kJ/mol

C/N=C(\[C@@H](N)[NH:1]C)[C@@H:2]1C[O:3]1>>C/N=C1\[C@@H](N)[N:1](C)[C@H:2]1C[OH:3]
broken N1-H4, C2-O3; formed N1-C2, O3-H4
Ea = 225 ± 3 kJ/mol   energy change -57 ± 3 kJ/mol

C/N=C(\[C@H](NC)[NH2:1])[C@@H]1[CH2:2][O:3]1>>C/N=C1\[C@H](NC)[NH:1][CH2:2][C@@H]1[OH:3]
broken N1-H4, C2-O3; formed N1-C2, O3-H4
Ea = 227 ± 3 kJ/mol   energy change -110 ± 3 kJ/mol

C/N=C(/[C@@H]1CO1)[C@@H:1]([NH2:2])[NH:3]C>>C/N=C(/C1CO1)[CH:1]=[NH:2].C[NH2:3]
broken C1-N3, N2-H4; formed N3-H4
Ea = 246 ± 3 kJ/mol   energy change 72 ± 3 kJ/mol

CN[C@H](N)/C(=[N:1]\C)[C@@H:2]1CO1>>CNC(N)/C([NH:1]C)=[C:2]1/CO1
broken C2-H3; formed N1-H3
Ea = 274 ± 3 kJ/mol   energy change 36 ± 3 kJ/mol

C[C@@H]1CNCO[C@:1]1([Cl:2])[PH:3]CF>>CC1CNCO/[C:1]1=[P:3]\CF.[ClH:2]
broken C1-Cl2, P3-H4; formed Cl2-H4
Ea = 127 ± 3 kJ/mol   energy change 61 ± 3 kJ/mol

C[C@@H]1CNC[O:1][C@:2]1(Cl)[PH:3]CF>>CC(CNC[OH:1])/[C:2](Cl)=[P:3]/CF
broken O1-C2, P3-H4; formed O1-H4
Ea = 223 ± 3 kJ/mol   energy change 48 ± 3 kJ/mol

C[C@@H]1CNCO[C@]1(Cl)[PH:1][CH2:2][F:3]>>C[C@@H]1CNCO[C@]1(Cl)[P:1]=[CH2:2].[FH:3]
broken P1-H4, C2-F3; formed F3-H4
Ea = 238 ± 3 kJ/mol   energy change 25 ± 3 kJ/mol

C[C@@H]1CNCO[C@]1(Cl)[PH:1][CH2:2][F:3]>>CC1CNCOC1(Cl)[PH:1](=[CH2:2])[F:3]
broken C2-F3; formed P1-F3
Ea = 257 ± 3 kJ/mol   energy change -27 ± 3 kJ/mol

CO[C@H]1[C@@H](C)O[NH:3][CH2:2][O:1]1>>CO[C@@H]([C@@H](C)O[N:3]=[CH2:2])[OH:1]
broken O1-C2, N3-H4; formed O1-H4
Ea = 246 ± 3 kJ/mol   energy change 3 ± 3 kJ/mol

CO[C@@H]1O[CH2:1][NH:2][O:3][C@@H]1C>>CO[C@H](O[CH:1]=[NH:2])[C@@H](C)[OH:3]
broken C1-H4, N2-O3; formed O3-H4
Ea = 252 ± 9 kJ/mol   energy change -148 ± 3 kJ/mol

CO[C@@H]1O[CH2:1][NH:2][O:3][C@@H]1C>>CO[C@@H]1O[C@H:1]([NH2:2])[O:3][C@@H]1C
broken C1-H4, N2-O3; formed C1-O3, N2-H4
Ea = 336 ± 3 kJ/mol   energy change -176 ± 3 kJ/mol

CO[C@@H:1]1[O:2]CNO[C@@H:3]1C>>CO/[CH:1]=[C:3](/C)ONC[OH:2]
broken C1-O2, C3-H4; formed O2-H4
Ea = 359 ± 3 kJ/mol   energy change 64 ± 3 kJ/mol

CCCC(C)/[CH:1]=C/[O:2][CH2:3][CH3:4]>>CCCC(C)[CH2:1]C=[O:2].[CH2:3]=[CH2:4]
broken O2-C3, C4-H5; formed C1-H5
Ea = 214 ± 2 kJ/mol   energy change 46 ± 2 kJ/mol

CCO/C=C/C(C)[CH2:3][CH2:2][CH3:1]>>CCO/C=C/C(C)[CH:3]=[CH2:2].[CH4:1]
broken C1-C2, C3-H4; formed C1-H4
Ea = 412 ± 9 kJ/mol   energy change 98 ± 2 kJ/mol

CCCC(C)/C=[CH:1]/[O:2][CH2:3]C>>CCCC(C)C=[CH2:1].C[CH:3]=[O:2]
broken C1-O2, C3-H4; formed C1-H4
Ea = 432 ± 2 kJ/mol   energy change 34 ± 2 kJ/mol

CS[N:3]=[C:4](F)F.F[CH:2]1SCC1=[NH:1]>>CS[NH:3][C:4](F)(F)[NH:1]C1=[C:2](F)SC1
broken C2-H5; formed N1-C4, H5-N3
Ea = 191 ± 4 kJ/mol   energy change -74 ± 4 kJ/mol

CSN=[C:2](F)F.N=C1CS[CH:1]1F>>CS[N-][CH:2](F)F.N=C1C[S+]=[C:1]1F
broken C1-H3; formed H3-C2
Ea = 193 ± 9 kJ/mol   energy change 141 ± 9 kJ/mol

CSN=[C:3](F)F.N=C1C(F)[S:2][CH2:1]1>>C/[S+]=N/[C:3](F)(F)[S:2]C(F)C([NH-])=[CH2:1]
broken C1-S2; formed S2-C3
Ea = 231 ± 9 kJ/mol   energy change 117 ± 9 kJ/mol